Easiest reactions found, calculated (electronic energies, gas phase; products apart; closed-shell steps only)

Reactions of CCc1sn[nH+]c1[O-]

| product | barrier (eV) | reaction energy (eV) |
|---|---|---|
| CCc1snnc1O | 1.80 ± 0.02 | -0.30 ± 0.03 |

Reactions of C#C[C@]1(PC)S[C@@H]1Cl

| product | barrier (eV) | reaction energy (eV) |
|---|---|---|
| C#C/C(=P\C)C(S)Cl | 1.91 ± 0.09 | -0.13 ± 0.02 |
| C#C/C(PC)=C(\S)Cl | 2.15 ± 0.09 | -0.17 ± 0.02 |

Reactions of CP1CC/C1=C\C#CN=N

| product | barrier (eV) | reaction energy (eV) |
|---|---|---|
| C/P=C1\C=C=C(N=N)CC1 | 2.32 ± 0.09 | +0.03 ± 0.03 |

Reactions of CC1N=C1C#CF

| product | barrier (eV) | reaction energy (eV) |
|---|---|---|
| C=CN=C=C=CF | 1.77 ± 0.02 | -1.17 ± 0.02 |
| CC(C#N)C#CF | 2.55 ± 0.09 | -1.58 ± 0.02 |
| C=C.N#CC#CF | 3.05 ± 0.02 | -0.42 ± 0.02 |
| CC1=NC1=C=CF | 3.35 ± 0.02 | -0.46 ± 0.02 |

Reactions of N#Cc1cccc([O-])c1

| product | barrier (eV) | reaction energy (eV) |
|---|---|---|
| N#Cc1[c-]c(O)ccc1 | 2.39 ± 0.03 | +1.51 ± 0.03 |
| N#Cc1cc[c-]c(O)c1 | 2.43 ± 0.03 | +1.60 ± 0.03 |
| N#Cc1c[c-]cc(O)c1 | 6.31 ± 0.03 | +2.07 ± 0.03 |

Reactions of CC1=CC(C(F)=S)=NCC1N

| product | barrier (eV) | reaction energy (eV) |
|---|---|---|
| C=N/C(=C\C(C)=C\N)C(F)=S | 1.65 ± 0.03 | +0.68 ± 0.03 |
| C[C@H]1C=C(C(F)=S)N=C[C@H]1N | 1.80 ± 0.03 | +0.12 ± 0.03 |
| CC1=C(N)CNC(C(F)=S)=C1 | 1.88 ± 0.03 | -0.48 ± 0.03 |
| C=N/C(=C\C(C)=C/N)C(F)=S | 2.08 ± 0.03 | +0.77 ± 0.03 |
| C=N/C(=C/C(C)=C\N)C(F)=S | 2.23 ± 0.03 | +0.95 ± 0.04 |
| CC1=C/C(=C(/F)[S-])[NH+]=CC1N | 2.41 ± 0.04 | +0.15 ± 0.03 |
| C[C@]12C[C@@]1(C(F)=S)N=C[C@@H]2N | 2.92 ± 0.03 | +0.44 ± 0.03 |
| CC1=CCN(N)C(C(F)=S)=C1 | 2.96 ± 0.09 | +1.06 ± 0.03 |
| C[C@]12CC(C(F)=S)=NC[C@H]1N2 | 3.04 ± 0.03 | +0.52 ± 0.03 |
| C/C=C/C(=N\CC=N)C(F)=S | 4.61 ± 0.03 | +1.02 ± 0.03 |